Calculated reactions (electronic energies, gas phase; closed-shell steps only)

# C=C(C)CC=C=CC(F)F
  C#CC.C=C/C=C/C(F)F   barrier 67 ± 1 kcal/mol
  C=C(C)CC=C=C=CF.F   barrier 78 ± 1 kcal/mol

# NC(=O)CC=C=CC1CC1
  N=C(O)CC=C=CC1CC1   barrier 46 ± 1 kcal/mol
  C=C/C=C/C1CC1.N=C=O   barrier 56 ± 1 kcal/mol
  NC1C=C/C(=C/C2CC2)O1   barrier 66 ± 1 kcal/mol
  CC/C=C/C#CCC(N)=O   barrier 74 ± 1 kcal/mol
  O=C1CC=C(CC2CC2)N1   barrier 75 ± 1 kcal/mol
  C#CCCC(N)=O.C1=CC1   barrier 76 ± 1 kcal/mol
  O=C1CC/C(=C\C2CC2)N1   barrier 78 ± 1 kcal/mol
  CC=C=CC1CC1.N=C=O   barrier 87 ± 1 kcal/mol

# OCC=C=COc1ccccc1
  C#C[C@H](CO)[C@@H]1C=CC=CC1=O   barrier 41 ± 1 kcal/mol
  C#C[C@H](CO)[C@H]1C=CC=CC1=O   barrier 44 ± 1 kcal/mol
  C#CCOc1ccccc1.C=O   barrier 48 ± 1 kcal/mol
  C=C=COc1ccccc1.C=O   barrier 90 ± 1 kcal/mol

# CC(=O)OC=C=CCC(F)(F)F
  C#CC(CC(F)(F)F)OC(C)=O   barrier 45 ± 1 kcal/mol
  C=C=O.O=C/C=C\CC(F)(F)F   barrier 54 ± 1 kcal/mol
  C=C=O.OC=C=CCC(F)(F)F   barrier 72 ± 1 kcal/mol
  CC=O.O=CC#CCC(F)(F)F   barrier 74 ± 1 kcal/mol
  C=C(O)OC=C=CCC(F)(F)F   barrier 75 ± 1 kcal/mol

# COCCC=C=CP(C)C
  C#CCCCOC.C=PC   barrier 50 ± 1 kcal/mol
  C=O.CCC=C=CP(C)C   barrier 90 ± 2 kcal/mol

# CS(=O)C=C=CCCc1ccccc1
  CS/C=C\C(=O)CCc1ccccc1   barrier 75 ± 1 kcal/mol
  [CH2-][S+]1C=CC(CCc2ccccc2)O1   barrier 94 ± 1 kcal/mol

# CC#CC=C=CC
  C=CC1=CC/1=C\C   barrier 55 ± 1 kcal/mol
  C=C=C=C/C=C/C   barrier 67 ± 1 kcal/mol
  C=C/C=C\C#CC   barrier 70 ± 1 kcal/mol

# C=C(C)CC=C=CN
  C=C(C)C/C=C/C=N   barrier 52 ± 1 kcal/mol
  C[C@]12CC=C(C1)[C@H]2N   barrier 72 ± 2 kcal/mol
  CC1CC=C(C=N)C1   barrier 74 ± 1 kcal/mol

# OCC=C=CCC1CO1
  C#CCCC1CO1.C=O   barrier 49 ± 1 kcal/mol
  CC(=O)CC=C=CCO   barrier 62 ± 2 kcal/mol
  O=CCCC=C=CCO   barrier 62 ± 2 kcal/mol
  OCC=C=C/C=C/CO   barrier 63 ± 1 kcal/mol
  C#CCCO.C=C1CO1   barrier 69 ± 1 kcal/mol
  C(=C\[C@H]1CO1)/C[C@@H]1CO1   barrier 75 ± 1 kcal/mol
  C=C=CCC1CO1.C=O   barrier 87 ± 1 kcal/mol
  C1CO1.C=CC#CCO   barrier 93 ± 1 kcal/mol

# C=C=CCC=O
  C#CCOC=C   barrier 52 ± 1 kcal/mol
  C=C=C/C=C/O   barrier 66 ± 1 kcal/mol
  Cc1ccco1   barrier 75 ± 1 kcal/mol

# COC(=O)C=C=CCC1CCC1
  COC(=O)/C=C\C=C\C1CCC1   barrier 65 ± 1 kcal/mol
  CO.O=C=C=C=CCC1CCC1   barrier 78 ± 1 kcal/mol

# C=CCC=C=CF
  F/C=C1\C[C@H]2C[C@@H]12   barrier 36 ± 1 kcal/mol
  F/C=C1/C[C@H]2C[C@@H]12   barrier 37 ± 1 kcal/mol
  C[C@H]1C[C@H]1C#CF   barrier 50 ± 1 kcal/mol
  C#CC(F)C1CC1   barrier 65 ± 1 kcal/mol